Computed reactant, transition state and product (gas phase, no zero-point energy; machine-learned potential, ±0.03 eV)

C=C(NO)C(C)CO → C/C=C(\C)NO.C=O (loss of formaldehyde)

Start (Å)
C 0.60 1.09 -1.29
C 0.52 0.61 -0.05
N 0.74 1.41 1.10
O 1.38 2.64 0.81
C 0.05 -0.77 0.32
C 0.29 -1.80 -0.77
C -1.43 -0.71 0.71
O -2.26 -0.31 -0.37
H 0.91 2.10 -1.48
H 0.37 0.45 -2.13
H 1.35 0.93 1.75
H 0.74 3.29 1.11
H 0.60 -1.08 1.22
H 0.04 -2.79 -0.39
H -0.34 -1.61 -1.63
H 1.33 -1.81 -1.09
H -1.56 -0.04 1.57
H -1.77 -1.70 1.00
H -1.91 0.52 -0.70

Saddle point (Å), 1.75 eV above the start
C 0.15 1.02 -1.23
C 0.59 0.51 0.03
N 0.90 1.34 1.05
O 1.32 2.63 0.76
C 0.20 -0.82 0.38
C 0.29 -1.88 -0.70
C -1.54 -0.56 0.64
O -2.14 0.03 -0.35
H 0.38 2.06 -1.42
H 0.42 0.38 -2.07
H 1.39 0.97 1.85
H 0.56 3.18 0.98
H 0.56 -1.15 1.35
H 0.02 -2.85 -0.27
H -0.43 -1.67 -1.50
H 1.28 -1.97 -1.13
H -1.52 -0.01 1.60
H -1.79 -1.62 0.79
H -1.00 0.80 -1.06

Product (Å), 0.72 eV from the start
C -0.00 1.14 -1.15
C 0.54 0.47 0.07
N 0.55 1.30 1.22
O 1.30 2.50 0.98
C 0.89 -0.81 0.18
C 0.75 -1.88 -0.85
C -2.28 -0.66 0.68
O -2.88 -0.49 -0.35
H 0.63 1.98 -1.43
H -0.07 0.46 -1.99
H 1.07 0.83 1.96
H 0.67 3.19 1.18
H 1.30 -1.13 1.14
H 0.14 -2.71 -0.47
H 0.27 -1.52 -1.76
H 1.72 -2.30 -1.12
H -2.00 0.18 1.33
H -1.98 -1.66 1.02
H -1.01 1.52 -0.95

Changing bonds at start, saddle and product (Å; atoms numbered as listed): C5–C7 1.54, 1.78, 3.21; O8–H19 0.96, 1.55, 2.82; C1–H19 2.64, 1.19, 1.09


CCOC#COCNC → C=NC.CCOC=C=O

Start (Å)
C -3.16 -1.94 1.73
C -2.39 -0.73 1.28
O -1.48 -1.16 0.25
C -0.77 -0.17 -0.25
C -0.17 0.75 -0.74
O 0.54 1.71 -1.28
C 1.80 1.96 -0.56
N 2.65 0.84 -0.46
C 3.04 0.25 -1.73
H -3.73 -2.36 0.90
H -2.49 -2.71 2.11
H -3.85 -1.67 2.53
H -1.81 -0.30 2.10
H -3.04 0.04 0.87
H 2.26 2.74 -1.16
H 1.54 2.32 0.43
H 2.26 0.15 0.16
H 3.78 -0.53 -1.55
H 2.20 -0.17 -2.29
H 3.51 1.02 -2.35

Saddle point (Å), 0.85 eV above the start
C -2.61 -1.89 1.91
C -1.88 -0.74 1.27
O -1.19 -1.23 0.11
C -0.49 -0.27 -0.52
C -0.63 0.87 -1.08
O -0.30 1.93 -1.58
C 1.76 2.00 -0.46
N 2.00 0.74 -0.50
C 2.77 0.17 -1.61
H -3.34 -2.31 1.23
H -1.91 -2.68 2.19
H -3.12 -1.55 2.81
H -1.14 -0.30 1.95
H -2.56 0.05 0.96
H 2.27 2.68 -1.12
H 1.11 2.37 0.32
H 1.12 0.13 -0.21
H 3.31 -0.70 -1.26
H 2.07 -0.13 -2.39
H 3.46 0.92 -1.99

Product (Å), -0.73 eV from the start
C -3.00 -2.12 1.83
C -2.04 -1.01 1.48
O -1.27 -1.45 0.35
C -0.29 -0.54 -0.00
C -0.42 0.10 -1.15
O -0.57 0.60 -2.19
C 2.42 2.42 -0.28
N 2.09 1.32 -0.82
C 2.80 0.93 -2.02
H -3.66 -2.33 1.00
H -2.45 -3.03 2.08
H -3.59 -1.83 2.70
H -1.36 -0.79 2.31
H -2.57 -0.09 1.22
H 3.20 3.07 -0.69
H 1.90 2.74 0.61
H 0.58 -0.39 0.61
H 3.28 -0.03 -1.86
H 2.08 0.80 -2.82
H 3.55 1.67 -2.33

Changing bonds at start, saddle and product (Å; atoms numbered as listed): O6–C7 1.47, 2.35, 3.99; N8–H17 1.01, 1.11, 2.69; C4–H17 3.08, 1.68, 1.08


C#CC(C)(C)C(=O)CN → CC(C)=C=CC(=O)CN ([1,3] shift of a group)

Start (Å)
C 0.97 -1.38 -2.17
C 0.79 -0.95 -1.06
C 0.59 -0.45 0.30
C -0.21 -1.49 1.12
C 1.94 -0.19 0.97
C -0.26 0.83 0.31
O -0.14 1.64 1.19
C -1.27 1.01 -0.80
N -2.27 1.99 -0.42
H 1.14 -1.76 -3.15
H -1.19 -1.68 0.68
H -0.35 -1.12 2.14
H 0.34 -2.43 1.15
H 2.50 -1.12 1.02
H 2.51 0.54 0.41
H 1.78 0.19 1.98
H -0.68 1.27 -1.69
H -1.73 0.04 -1.02
H -2.62 2.49 -1.23
H -1.85 2.66 0.21

Saddle point (Å), 2.52 eV above the start
C 1.10 -0.35 -2.05
C 1.06 -0.92 -0.92
C 0.60 -0.81 0.38
C -0.65 -1.55 0.79
C 1.55 -0.45 1.49
C 0.43 0.84 -0.68
O 1.17 1.72 -0.33
C -1.03 0.97 -1.03
N -1.70 1.52 0.15
H 1.47 -0.35 -3.05
H -1.25 -1.84 -0.07
H -1.25 -0.92 1.45
H -0.38 -2.46 1.33
H 1.96 -1.34 1.95
H 2.35 0.18 1.12
H 1.00 0.11 2.26
H -1.08 1.62 -1.91
H -1.46 0.01 -1.28
H -2.66 1.73 -0.08
H -1.25 2.39 0.41

Product (Å), -0.29 eV from the start
C 1.23 0.40 -1.09
C 0.81 -0.59 -0.34
C 0.37 -1.56 0.42
C -0.63 -2.55 -0.09
C 0.84 -1.72 1.84
C 0.56 1.72 -1.15
O 1.01 2.61 -1.83
C -0.72 1.90 -0.36
N -1.03 3.31 -0.23
H 2.11 0.30 -1.72
H -0.89 -2.37 -1.13
H -1.55 -2.50 0.51
H -0.24 -3.57 0.01
H 1.32 -2.70 1.97
H 1.55 -0.95 2.12
H -0.01 -1.68 2.52
H -1.48 1.32 -0.89
H -0.60 1.44 0.62
H -2.02 3.47 -0.20
H -0.65 3.80 -1.04

Changing bonds at start, saddle and product (Å; atoms numbered as listed): C3–C6 1.54, 1.97, 3.64; C1–C6 3.54, 1.93, 1.48